Easiest reactions found, calculated (gas phase, no zero-point energy; reactants and products apart; closed-shell steps only; machine-learned potential)

{
 "reactant": "C=C/C=C/Cc1ccccc1.NO",
 "reactions_kcal_mol": [
  {
   "product": "CC(/C=C/Cc1ccccc1)NO",
   "barrier": 52.9,
   "reaction_energy": -18.9,
   "error": 0.9,
   "type": "addition"
  }
 ]
}

---

{
 "reactant": "C=C/C=C/CC=C.NO",
 "reactions_kcal_mol": [
  {
   "product": "C=CCCC(C=C)[NH2+][O-]",
   "barrier": 26.6,
   "reaction_energy": 0.8,
   "error": 0.6,
   "type": "addition"
  },
  {
   "product": "C=CC/C=C/C(C)NO",
   "barrier": 47.0,
   "reaction_energy": -19.1,
   "error": 2.1,
   "type": "addition"
  }
 ]
}

---

{
 "reactant": "C=C/C=C\\C(N)=O.NO",
 "reactions_kcal_mol": [
  {
   "product": "C=CC(/C=C(/N)O)ON",
   "barrier": 29.8,
   "reaction_energy": 7.6,
   "error": 0.6,
   "type": "addition"
  },
  {
   "product": "NOC/C=C\\CC(N)=O",
   "barrier": 38.6,
   "reaction_energy": -13.3,
   "error": 0.7,
   "type": "addition"
  },
  {
   "product": "C=C/C=C\\C(=O)ON.N",
   "barrier": 47.0,
   "reaction_energy": -2.2,
   "error": 0.6
  }
 ]
}

---

{
 "reactant": "C=C/C=C/c1ccc(Cl)cc1.NO",
 "reactions_kcal_mol": [
  {
   "product": "NOCC/C=C/c1ccc(Cl)cc1",
   "barrier": 57.3,
   "reaction_energy": -11.5,
   "error": 0.9,
   "type": "addition"
  }
 ]
}